Lowest calculated barriers found (gas phase, no zero-point energy; closed-shell steps only; ±2 kJ/mol)

From C[C@@H]1CNO[C@H](S)C1
* CC(CC=S)CNO, barrier 174 kJ/mol; ΔE 57 kJ/mol